Easiest reactions found, calculated (gas phase, no zero-point energy; products apart)

From CN/C(C)=N/CPN

| product | barrier (kcal/mol) | reaction energy (kcal/mol) |
|---|---|---|
| CNC1(C)NCPN1 | 39 ± 1 | -1 ± 1 |


From C#CN1CC1N

| product | barrier (kcal/mol) | reaction energy (kcal/mol) |
|---|---|---|
| C=C=NCC=N | 18 ± 1 | -28 ± 1 |
| C#C[N-]CC=[NH2+] | 33 ± 2 | 22 ± 1 |
| C#CNCC=N | 59 ± 1 | -12 ± 1 |


From C=N[C@]1(F)[C@H](C)N(C)[C@@H]1C

| product | barrier (kcal/mol) | reaction energy (kcal/mol) |
|---|---|---|
| C=CN(C)C(C)/C(F)=N/C | 51 ± 1 | -5 ± 1 |
| C=NC1=C(C)N(C)C1C.F | 54 ± 1 | 17 ± 1 |
| C/C=N/C.C=N/C(F)=C\C | 60 ± 2 | 15 ± 1 |
| C=C[C@@](F)(N=C)[C@@H](C)NC | 70 ± 1 | 1 ± 1 |